Calculated relative energies of isomers, kcal/mol (gas phase, no zero-point energy; best shapes found; ±0.5 kcal/mol)

isomer,energy
O=C(F)C1=C(O)CCN1,0
O=C(F)C1=NCCC1O,4
O=C1CCN/C1=C(/O)F,9
CCNC(=C=O)C(=O)F,16
OC1=CCN/C1=C(/O)F,28
C=[NH+]/C(C(=C)O)=C(\[O-])F,33
OC1=C2N(CC1)C2(O)F,67

isomer,energy
C[S+](C)[BH2-]C#N,0
C[BH2-][S+](C)C#N,31
C[BH2-][S+]1N=C1C,52

isomer,energy
CC1COCC(=O)C(=O)C1,0
C=C(C)CC(=O)C(=O)CO,4
C=C(C)CC(=O)/C(O)=C\O,4

isomer,energy
N#CC(=O)[SiH2]N,0
N/[SiH]=C/C#[N+][O-],59
N[SiH2]C#CN=O,73

isomer,energy
C=CC(=S)C=C,0
C=CC1=CCS1,1
C=C1S/C1=C/C,14
C=C=C(S)C=C,16
C=C[C@]12C[C@H]1S2,25